[3,3] sigmatropic shift: 10 computed examples (gas phase, no zero-point energy; closed-shell steps only; ±0.6 kcal/mol)

(barrier, reaction energy; kcal/mol)
- N=C1C2CC=C=NN12 → N#C[C@H]1C[C@H]2N=C2N1: 2.3, -44.1
- C=CN(C=N)OC(C)=C(C)C → CC(=O)C(C)(C)C/C=N/C=N: 17.6, -53.4
- C=C(C)C1NC1=S → CC1=CC(=N)SC1: 20.7, -46.4
- C#CCC(C)/N=C/C → C=C=CC(C)/N=C/C: 34.8, +0.5
- CC1(N=O)CNC=NO1 → CC1=NOC(N=O)NC1: 38.4, +7.9
- C=COC(F)=C=C=O → O=CCC(=O)C#CF: 42.3, +14.3
- C=C=NC(=C=O)C=C → C=CC#COCC#N: 42.5, +12.5
- N=CC(=N)O/C=C/Br → N=C=CNC(Br)C=O: 55.3, +7.9
- C=NCC(=C)/N=C(\Cl)OC → C=C=NC(Cl)(CN=C)OC: 56.1, +16.5
- C=C(O)C(C=O)(CS)NC=O → N=COC/C(O)=C(/C=O)CS: 57.2, +9.6